Calculated barriers (gas phase, electronic energies; relative to separate molecules; closed-shell steps only)

CCC/C(C)=N/C(C)(Cl)ON
- CCCC(C)/N=C(/C)Cl.N=O: barrier 50.8 ± 0.8 kcal/mol
- C=C(CCC)/N=C(/C)Cl.NO: barrier 55.4 ± 0.8 kcal/mol
- C=C.C=C(C)NC(C)(Cl)ON: barrier 59.4 ± 0.8 kcal/mol
- C.C=C(CCC)/N=C(\Cl)ON: barrier 79.9 ± 0.8 kcal/mol

C1SC12CS2.C=C(O)B(C)O
- CB(O)[C@@]1(O)C[C@]2(CS2)CS1: barrier 40.8 ± 0.8 kcal/mol
- C=C1[OH+]CC2(CS2)S[B-]1(C)O: barrier 46.5 ± 0.8 kcal/mol

BC/C(N)=N/C
- B/C=C(/N)NC: barrier 36.1 ± 0.4 kcal/mol
- BCC(=N)N=C.[H][H]: barrier 63.6 ± 0.4 kcal/mol

C=CC1(OC)C=NCC1=C
- C=CC1=C(C)CN=C1.C=O: barrier 42.6 ± 0.7 kcal/mol
- C=C1CN=C/C1=C\C.C=O: barrier 44.1 ± 0.7 kcal/mol
- C=CC1=CNCC1=C.C=O: barrier 52.6 ± 0.7 kcal/mol
- C#CC/N=C\C(=C\C)OC: barrier 68.0 ± 0.7 kcal/mol
- C#C.COC1=C(C)CN=C1: barrier 68.9 ± 0.7 kcal/mol

CCC1(C)COC=N1
- C=C.CC1=NCOC1: barrier 67.4 ± 0.6 kcal/mol
- CCC(CC)=NC=O: barrier 70.5 ± 0.6 kcal/mol
- [C-]#[N+]C(C)(CC)CO: barrier 71.0 ± 0.6 kcal/mol
- CCC/C(C)=N\C=O: barrier 71.2 ± 0.6 kcal/mol
- CCC1(C)CO[C]N1: barrier 72.2 ± 0.6 kcal/mol
- CC/C(C)=C\OC=N: barrier 85.5 ± 2.1 kcal/mol
- CC1(CO)CCC=N1: barrier 91.2 ± 0.6 kcal/mol

C=CP.CCNCSC
- CCNC(CCP)SC: barrier 80.5 ± 0.6 kcal/mol
- CCNCSCCCP: barrier 81.2 ± 0.7 kcal/mol